Isomers, calculated energies in kcal/mol (gas phase, electronic energies; best shapes found; from a machine-learned potential, ±0.6 kcal/mol)

| isomer | energy |
|---|---|
| C[C@H]1O[SiH2][C@H](C)[C@]1(C)N | 0 |
| CCO[SiH2]C(C)C(C)=N | 9 |
| CCO[SiH2]/C(C)=C(/C)N | 10 |
| C=C(N)C(C)[SiH2]OCC | 13 |

| isomer | energy |
|---|---|
| CC[C@H]1CCC[C@@H]1C | 0 |
| CC[C@H]1CCC[C@H]1C | 1 |
| C=C(CC)C(C)CC | 15 |
| CC[C@H](C)[C@@H]1C[C@H]1C | 21 |

| isomer | energy |
|---|---|
| OC1CCCOC1=S | 0 |
| C=CCC(O)C(=O)S | 5 |
| C=CCC(O)C(O)=S | 9 |
| CCCOC(=S)C=O | 9 |
| O=CCCC(O)C=S | 13 |
| OCCCC(O)=C=S | 29 |
| C=CCO/C(S)=C/O | 34 |
| O=CCCCO[C]S | 52 |

| isomer | energy |
|---|---|
| C/C=C/C(C=O)CC(=O)Cl | 0 |
| C/C=C\C(C=O)CC(=O)Cl | 1 |
| C=CCC(C=O)CC(=O)Cl | 2 |
| C[C@H]1C[C@H](C=O)C=C(Cl)O1 | 5 |
| CC1C/C(=C\O)C=C(Cl)O1 | 7 |
| C/C=C/C(C=O)/C=C(\O)Cl | 18 |
| C[C@]12C[C@H](C=O)[C@H]1[C@@H](Cl)O2 | 27 |